Lowest calculated barriers found (electronic energies, gas phase; machine-learned potential, ±3 kJ/mol)

reaction, reaction energy, barrier (kJ/mol)
CN1S[C@@H]2C[C@@]1(O)C(=O)O2 -> CNSC1CC(=O)C(=O)O1 | 1 | 185
CN1S[C@@H]2C[C@@]1(O)C(=O)O2 -> CN1SC(O[C]O)CC1=O | 122 | 207
CN1S[C@@H]2C[C@@]1(O)C(=O)O2 -> C=NSC1CC(O)=C(O)O1 | 133 | 257
CN1S[C@@H]2C[C@@]1(O)C(=O)O2 -> CN1S[C@@H]2C[C@]13O[C@@]3(O)O2 | 294 | 304
CN1S[C@@H]2C[C@@]1(O)C(=O)O2 -> CC1OC(=O)C(=O)N(C)S1 | -26 | 315